Computed reactions, easiest found (gas phase, electronic energies; products apart; closed-shell steps only)

reaction, reaction energy, barrier (kcal/mol)
C/C=C\S>>CCC=S,-0.5 ± 0.3,50.6 ± 0.3
C/C=C\S>>CC1CS1,-2.6 ± 0.3,53.6 ± 2.0
C/C=C\S>>C=CC=S.[H][H],32.9 ± 0.3,55.9 ± 0.3
C/C=C\S>>C=C(C)S,-1.1 ± 0.3,111.6 ± 0.3
C/C(=C/N(C)C)CF>>CN(C)[C@H]1C[C@@H]1CF,6.8 ± 0.6,81.8 ± 2.1
CC(=O)C/C(C)=C\C1CCC1>>CCC/C=C/C(C)=C\C(C)=O,-10.4 ± 0.4,62.8 ± 0.4
CC(=O)C/C(C)=C\C1CCC1>>C=C1C[C@H](C)O[C@@H]1C1CCC1,4.2 ± 0.4,83.2 ± 2.0
C/C(Br)=C/c1ccc(C#N)cc1>>C[C@]1(Br)C=C2C=CC(C#N)=C[C@H]21,41.6 ± 0.8,63.1 ± 0.8
C/C(Br)=C/c1ccc(C#N)cc1>>N#Cc1ccc([C@H]2C[C@H]2Br)cc1,11.3 ± 0.8,77.8 ± 0.8